Reactions found by calculation (gas phase, electronic energies; reactants and products apart; closed-shell steps only; machine-learned potential)

COCOCC[C:1]#[CH:2].C[OH:3] → COCOCC[C:1](=[CH2:2])[O:3]C (addition): broken O3–H4; formed C1–O3, C2–H4; Ea = 50.7 ± 0.4 kcal/mol, reaction energy -34.9 ± 0.4 kcal/mol

C#CC[CH2:2][O:1]COC.C[OH:3] → C#CC[CH2:2][O:3]C.COC[OH:1] (exchange): broken O1–C2, O3–H4; formed O1–H4, C2–O3; Ea = 75.9 ± 0.4 kcal/mol, reaction energy -3.6 ± 0.4 kcal/mol

COCOC[c:1]1ccc(Cl)c[cH:2]1.C[N:3]=[N+]=[N-:4] → COCOC[C@@:1]12C=CC(Cl)=C[C@@H:2]1[N:3](C)N=[N:4]2 ([3+2] cycloaddition): formed C1–N4, C2–N3; Ea = 33.3 ± 1.1 kcal/mol, reaction energy 4.0 ± 1.1 kcal/mol

COCOC[S:1](C)(=O)=[O:2].CO[OH:3] → COCOC[S:1](C)(=O)([OH:2])[O:3]OC (addition): broken O3–H4; formed S1–O3, O2–H4; Ea = 45.5 ± 0.8 kcal/mol, reaction energy 37.8 ± 0.8 kcal/mol

COCO[CH2:1]C#[N:2].CO[CH:4]=[CH2:3] → COCO[CH:1]=C=[N:2][CH:4](OC)[CH3:3] (addition): broken C1–H5; formed N2–C4, H5–C3; Ea = 42.5 ± 0.8 kcal/mol, reaction energy 9.0 ± 0.8 kcal/mol

COCO[CH2:1]C#[N:2].CO[CH:4]=[CH2:3] → COCO[CH:1]=C=[N:2][CH2:3][CH2:4]OC (addition): broken C1–H5; formed N2–C3, H5–C4; Ea = 55.6 ± 0.8 kcal/mol, reaction energy 15.8 ± 0.8 kcal/mol

C(OC[C:2]#[N:3])O[CH3:1].CO[CH:5]=[CH2:4] → CO[CH:5]1[CH2:1]OCOC/[CH:2]=[N:3]/[CH2:4]1 (two become one): broken C1–H6; formed C1–C5, C2–H6, N3–C4; Ea = 87.9 ± 0.8 kcal/mol, reaction energy -8.7 ± 0.8 kcal/mol

COCO[CH2:1]C#N.CO[CH:3]=[CH2:2] → COCO[CH:1](C#N)[CH2:2][CH2:3]OC (addition): broken C1–H4; formed C1–C2, H4–C3; Ea = 93.9 ± 0.9 kcal/mol, reaction energy -19.9 ± 0.8 kcal/mol